Calculated reaction path (gas phase, electronic energies; ±3 kJ/mol)

CP(Cl)C(=O)OC(N)Br → CP(Cl)C(=O)Br.NC=O

15
reactant, positions in Å
C 0.8 -1.8 2.2
P -0.8 -1.0 1.7
Cl -1.5 -2.3 0.3
C -0.0 0.3 0.6
O 0.9 1.0 1.1
O -0.6 0.5 -0.6
C -0.1 1.4 -1.4
N -1.1 1.8 -2.3
Br 1.5 0.6 -2.3
H 1.3 -2.1 1.3
H 0.6 -2.7 2.8
H 1.4 -1.1 2.8
H 0.3 2.3 -0.8
H -0.7 2.6 -2.9
H -1.4 1.1 -2.8

15
transition state, 70 kJ/mol above the reactant
C 1.2 -1.8 1.9
P -0.5 -1.2 1.6
Cl -1.1 -2.3 -0.0
C 0.0 0.4 0.8
O 0.6 1.3 1.3
O -1.1 0.8 -0.3
C -0.6 1.6 -1.2
N -1.3 1.9 -2.3
Br 1.5 -0.3 -1.3
H 1.8 -1.8 1.0
H 1.1 -2.8 2.3
H 1.7 -1.1 2.6
H 0.3 2.1 -1.0
H -0.9 2.4 -3.0
H -2.1 1.3 -2.5

15
product, -6 kJ/mol relative to the reactant
C 1.3 -2.0 2.1
P -0.1 -1.2 1.3
Cl -0.4 -2.6 -0.2
C 1.0 0.1 0.4
O 1.2 1.1 0.9
O -1.4 0.6 -0.8
C -1.1 1.7 -1.3
N -2.0 2.4 -2.1
Br 1.9 -0.4 -1.3
H 2.1 -2.3 1.4
H 1.0 -2.8 2.7
H 1.7 -1.3 2.8
H -0.1 2.1 -1.2
H -1.7 3.2 -2.5
H -2.9 2.0 -2.3

Bond lengths, start to saddle to product (Å; atoms in order): C4–O6 1.35, 1.62, 2.72; C7–Br9 2.01, 2.85, 3.69; C4–Br9 3.33, 2.61, 1.98


Br[C@]12N[C@H]1NO2 → N=C(Br)/C=[NH+]\[O-]

9
reactant, positions in Å
Br 1.7 1.8 -1.0
C 0.5 0.6 -0.2
N 0.9 -0.5 0.6
C -0.1 -0.7 -0.4
N -1.4 -0.1 -0.1
O -0.7 1.2 0.2
H 0.6 -0.4 1.6
H 0.0 -1.5 -1.1
H -1.7 -0.5 0.8

9
transition state, 97 kJ/mol above the reactant
Br 1.5 2.2 -0.4
C 0.6 0.5 0.1
N 1.3 -0.5 0.8
C -0.1 -0.5 -0.7
N -1.3 -0.0 -0.4
O -0.8 0.9 0.6
H 1.2 -0.4 1.8
H 0.2 -1.3 -1.4
H -2.1 -0.6 -0.1

9
product, -146 kJ/mol relative to the reactant
Br 1.1 2.0 0.4
C 0.9 0.1 0.2
N 1.9 -0.7 0.4
C -0.3 -0.4 -0.2
N -1.5 0.2 -0.2
O -1.8 1.3 0.2
H 2.7 -0.2 0.7
H -0.3 -1.4 -0.6
H -2.3 -0.4 -0.6

Bond lengths, start to saddle to product (Å; atoms in order): C2–O6 1.42, 1.60, 3.02; N3–C4 1.47, 2.03, 2.33


N=C1NNC2CON12 → C=O.N=c1nc[nH][nH]1 (retro-[2+2] cycloaddition)

14
reactant, positions in Å
N 1.5 -1.6 1.2
C 0.7 -1.0 0.5
N -0.7 -1.1 0.4
N -1.1 -0.4 -0.8
C -0.1 0.6 -1.0
C -0.2 1.7 0.0
O 1.1 1.3 0.5
N 1.1 0.1 -0.3
H 1.0 -2.3 1.8
H -1.2 -1.9 0.6
H -1.0 -1.1 -1.6
H -0.0 0.9 -2.0
H -0.2 2.7 -0.4
H -1.0 1.6 0.8

14
transition state, 131 kJ/mol above the reactant
N 0.3 -2.0 1.6
C 0.3 -1.0 0.8
N 0.5 -1.1 -0.6
N 0.9 0.2 -1.1
C 0.2 1.1 -0.1
C -1.3 1.3 -0.4
O -2.0 0.3 0.2
N 0.1 0.3 1.2
H 0.4 -2.9 1.2
H 1.2 -1.8 -0.9
H 1.9 0.3 -0.9
H 0.8 2.0 0.1
H -1.6 2.3 0.0
H -1.5 1.4 -1.5

14
product, -203 kJ/mol relative to the reactant
N -0.1 -0.7 1.8
C 0.6 -0.2 0.9
N 1.0 -0.7 -0.4
N 1.5 0.4 -1.0
C 1.8 1.4 -0.1
C -2.6 -0.2 -0.4
O -1.9 -0.9 -1.1
N 1.2 1.1 1.1
H -0.4 -1.7 1.5
H 0.1 -1.0 -0.9
H 2.4 0.2 -1.6
H 2.3 2.2 -0.3
H -2.1 0.3 0.5
H -3.6 0.1 -0.7

Bond lengths, start to saddle to product (Å; atoms in order): C5–C6 1.52, 1.52, 4.60; O7–N8 1.49, 2.31, 4.34